[1,3] shift of a group: 10 computed examples (gas phase, no zero-point energy; closed-shell steps only)

barrier, reaction energy in kcal/mol
CC(=O)O/C(C)=N/O>>CC(=O)N(O)C(C)=O  30.3 ± 0.6  -11.1 ± 0.6
C=C1O[C@@]1(C)[C@@H](C)O>>C[C@@H](O)[C@@]1(C)CC1=O  32.6 ± 2.0  -4.3 ± 0.3
O=C=C(F)[C@]12C[C@H](C=C1Cl)C2>>O=C=C(F)[C@@]12CC=C[C@]1(Cl)C2  39.6 ± 2.1  -18.5 ± 0.8
C=C1CCOC1F>>FCC1=COCC1  57.1 ± 0.5  5.2 ± 0.5
C=C(OC)SC>>CCC(=S)OC  75.2 ± 2.0  -17.5 ± 0.4
CC/C=C(\O)C(O)F>>CCC(O)/C(O)=C/F  77.5 ± 0.6  9.2 ± 0.6
C=C(C)O/C=C\Cl>>C=C(C)C(Cl)C=O  78.0 ± 0.5  -14.2 ± 0.5
CCC#COB(C)N>>C=C=C(C)OB(C)N  81.9 ± 2.1  -5.8 ± 0.6
CCC(=C=O)C(=N)F>>C=C(C(=N)F)C(C)=O  86.7 ± 0.6  -2.1 ± 0.6
C#C/C(C)=C(/C)Cl>>CC=C=C=C(C)Cl  94.5 ± 2.1  8.0 ± 0.5